Calculated reactions (gas phase, electronic energies; relative to separate molecules; machine-learned potential)

reactant: C1=CCC=C1.CCCOC(=O)OC
product: CC[C@@H](OC(=O)OC)[C@@H]1C=CCC1
barrier: 54.9 ± 2.1 kcal/mol

reactant: C1=CCC=C1.CCCOC(=O)OC
product: COC(=O)OC[C@@H](C)[C@H]1C=CCC1
barrier: 55.0 ± 0.5 kcal/mol

reactant: C=[N+]=[N-].COC(=O)OCS(C)=O
product: COC1(OCS(C)=O)CN=NO1
barrier: 21.5 ± 0.8 kcal/mol

reactant: C=[N+]=[N-].COC(=O)OCS(C)=O
product: COC1(OCS(C)=O)N=NCO1
barrier: 41.3 ± 0.8 kcal/mol

reactant: C=[N+]=[N-].COC(=O)OCS(C)=O
product: C=O.COC(=O)OCSC.N#N
barrier: 46.9 ± 0.8 kcal/mol

reactant: C=[N+]=[N-].COC(=O)OCS(C)=O
product: COC(=O)OC[S+](C)C/N=N\[O-]
barrier: 49.9 ± 0.8 kcal/mol

reactant: C=[N+]=[N-].COC(=O)OCc1ccc(Cl)cc1
product: COC(=O)OC[C@@]12C=CC(Cl)=C[C@@H]1N=NC2
barrier: 27.0 ± 1.1 kcal/mol

reactant: C=[N+]=[N-].COC(=O)OCc1ccc(Cl)cc1
product: COC(=O)OCC1=C[C@@H]2CN=N[C@]2(Cl)C=C1
barrier: 27.8 ± 1.1 kcal/mol

reactant: C=[N+]=[N-].COC(=O)OCc1ccc(Cl)cc1
product: COC(=O)OCC1=C[C@@H]2N=NC[C@]2(Cl)C=C1
barrier: 28.0 ± 1.1 kcal/mol

reactant: CNC.COC(=O)OCCC(C)=O
product: CC(=O)CCOC(=O)N(C)C.CO
barrier: 31.4 ± 0.9 kcal/mol

reactant: CNC.COC(=O)OC
product: CO.COC(=O)N(C)C
barrier: 34.7 ± 0.6 kcal/mol

reactant: CNC.COC(=O)OC
product: COC(O)(OC)N(C)C
barrier: 39.4 ± 0.6 kcal/mol

reactant: CNC.COC(=O)OC
product: CN(C)C.COC(=O)O
barrier: 59.4 ± 0.7 kcal/mol

reactant: CNC.COC(=O)OC
product: CNC(OC)(OC)OC
barrier: 77.7 ± 0.6 kcal/mol

reactant: CNC.COC(=O)OC
product: CNCC(=O)OC.CO
barrier: 88.0 ± 0.6 kcal/mol

reactant: CNC.COC(=O)OCC(C)C
product: CC(C)COC(=O)N(C)C.CO
barrier: 35.0 ± 0.8 kcal/mol

reactant: CNC.COC(=O)OCC(C)C
product: CC(C)CO.CNCC(=O)OC
barrier: 85.6 ± 0.8 kcal/mol

reactant: C=CCCOC(=O)OC.CNC
product: C=CCCO.COC(=O)N(C)C
barrier: 34.6 ± 0.8 kcal/mol

reactant: CBC.COC(=O)OCc1cccs1
product: COC(OCc1cccs1)OB(C)C
barrier: 13.4 ± 1.0 kcal/mol

reactant: CBC.COC(=O)OCc1cccs1
product: C.CB(C)OC(=O)OCc1cccs1
barrier: 54.9 ± 1.0 kcal/mol

reactant: CBC.COC(=O)OCc1cccs1
product: C/[O+]=C1/OCC2(C=CCS2)C[BH-](C)O1
barrier: 58.1 ± 1.0 kcal/mol